Loss of hydrogen cyanide, calculated (gas phase, no zero-point energy; reactants and products apart; closed-shell steps only; machine-learned potential)

reaction energy, barrier in kJ/mol
C=NC(N)(Br)/C=C/S → C#N.N/C(Br)=C/CS: 24 ± 2, 209 ± 2
C#[N+][O-].COCCN=C=S → C#N.COC.O=CN=C=S: -158 ± 3, 423 ± 9
C=NNC(=C=CC)C(C)=O → C#N.CC=C=C(N)C(C)=O: -62 ± 3, 280 ± 3
C=C=C(OC#N)SC#N → C#CC(=S)OC#N.C#N: 52 ± 3, 251 ± 3
C=NNC(=C=CC)C(C)=O → C#N.C/C=C/C(=N)C(C)=O: -114 ± 3, 154 ± 3
N#CCCN=C=S → C#N.C=CN=C=S: 111 ± 2, 374 ± 9